Computed reactions and their energies (gas phase, no zero-point energy; products apart; from a machine-learned potential, ±3 kJ/mol)

product, reaction energy (kJ/mol)

From O=C=C(O)OC1=CNO1
N=CC(=O)OC(O)=C=O	-328  (ring opening)


From N=C(F)[C@@H]1O[C@H](F)S1
N=C(F)C=S.O=CF	-3  (retro-[2+2] cycloaddition)
FC=S.N=C(F)C=O	+55  (retro-[2+2] cycloaddition)
FC1=COC(F)SN1	+28  ([1,3] shift of a group)
F.N=C=C1OC(F)S1	+159  (loss of hydrogen fluoride)
N=C1O[C@H](F)S[C@@H]1F	-62


From C[C@@H]1N=NC[C@H](N)[C@@]1(C)CF
C=NN[C@@H](C)[C@@](C)(C=N)CF	+49
C[C@@H]1N=[NH+][CH-][C@H](N)[C@@]1(C)CF	+39  ([1,2] hydrogen shift)
C=C[C@](C)(CF)[C@@H](N)CN=N	+68
C=C1[C@H](C)N=NC[C@@H]1N.CF	+111  (loss of fluoromethane)
C/N=N\[C@@H](C)[C@@](C)(C=N)CF	+78